Calculated reaction path (gas phase, no zero-point energy; ±0.8 kcal/mol)

C=CCC(=O)/C=C(\O)P(C)C → C=CC/C(O)=C/C(=O)P(C)C ([1,5] hydrogen shift)

Reactant (Å):
C 3.02 -0.04 -0.56
C 1.73 0.53 -0.03
O 1.63 1.74 0.18
C 0.62 -0.38 0.20
C -0.57 0.08 0.67
O -0.80 1.37 0.92
C 2.97 -0.31 -2.05
C 2.01 0.08 -2.87
P -1.97 -1.08 0.96
C -2.45 -0.49 2.64
C -3.25 -0.20 -0.02
H 3.24 -0.98 -0.04
H 3.82 0.66 -0.34
H 0.74 -1.43 0.01
H 0.05 1.84 0.71
H 3.83 -0.84 -2.44
H 2.07 -0.13 -3.93
H 1.14 0.63 -2.53
H -1.69 -0.80 3.36
H -2.56 0.59 2.67
H -3.39 -0.97 2.91
H -4.22 -0.66 0.19
H -3.29 0.86 0.23
H -3.05 -0.32 -1.08

Transition state (Å), 4.1 kcal/mol above it:
C 2.98 -0.05 -0.58
C 1.66 0.39 -0.04
O 1.48 1.65 0.13
C 0.62 -0.51 0.23
C -0.59 0.02 0.68
O -0.73 1.28 0.85
C 3.01 -0.16 -2.08
C 2.00 0.14 -2.90
P -2.03 -1.11 1.03
C -2.46 -0.45 2.68
C -3.27 -0.20 0.03
H 3.23 -1.02 -0.15
H 3.74 0.66 -0.26
H 0.74 -1.57 0.08
H 0.36 1.70 0.52
H 3.94 -0.51 -2.50
H 2.12 0.04 -3.97
H 1.05 0.51 -2.54
H -1.72 -0.78 3.42
H -2.49 0.64 2.68
H -3.43 -0.84 2.97
H -4.26 -0.59 0.26
H -3.25 0.87 0.25
H -3.09 -0.36 -1.03

Product (Å), at +1.1 kcal/mol:
C 2.95 -0.13 -0.62
C 1.64 0.35 -0.08
O 1.54 1.67 -0.01
C 0.61 -0.48 0.27
C -0.64 0.06 0.71
O -0.83 1.28 0.83
C 3.04 -0.07 -2.12
C 2.05 0.27 -2.95
P -2.03 -1.15 1.09
C -2.47 -0.47 2.74
C -3.32 -0.29 0.09
H 3.11 -1.16 -0.29
H 3.74 0.48 -0.18
H 0.73 -1.55 0.19
H 0.62 1.85 0.33
H 4.01 -0.33 -2.53
H 2.21 0.29 -4.01
H 1.07 0.55 -2.58
H -1.72 -0.77 3.47
H -2.52 0.62 2.71
H -3.43 -0.88 3.04
H -4.29 -0.72 0.32
H -3.33 0.78 0.31
H -3.12 -0.44 -0.97

Changing bonds at start, saddle and product (Å; atoms numbered as listed): O6-H15 0.99, 1.22, 1.64; O3-H15 1.67, 1.19, 0.99


CCOC1(Br)CCC=C=N1 → CCO[C@]1(Br)CC[C@@H]1C#N ([1,3] shift of a group)

Reactant (Å):
C 2.02 2.09 -1.77
C 0.68 1.72 -1.19
O 0.91 0.68 -0.23
C -0.20 0.05 0.23
Br -1.32 1.32 1.33
C 0.23 -1.12 1.13
C -0.91 -2.06 1.60
C -2.20 -1.86 0.79
C -1.88 -1.23 -0.32
N -0.98 -0.56 -0.87
H 2.47 1.24 -2.29
H 2.70 2.41 -0.98
H 1.91 2.90 -2.48
H 0.21 2.56 -0.69
H 0.00 1.34 -1.96
H 0.76 -0.71 1.98
H 0.95 -1.68 0.52
H -1.18 -1.81 2.63
H -0.56 -3.09 1.59
H -3.18 -1.95 1.22

Transition state (Å), 25.7 kcal/mol above it:
C 2.04 2.19 -1.67
C 0.74 1.80 -1.02
O 1.03 0.75 -0.08
C -0.03 0.15 0.46
Br -1.31 1.24 1.39
C 0.25 -1.16 1.11
C -0.98 -1.99 1.57
C -2.16 -1.90 0.66
C -1.87 -1.45 -0.60
N -1.29 -0.93 -1.49
H 2.48 1.34 -2.20
H 2.76 2.54 -0.93
H 1.87 2.99 -2.39
H 0.29 2.63 -0.48
H 0.02 1.41 -1.74
H 0.88 -1.00 1.99
H 0.84 -1.73 0.39
H -1.30 -1.65 2.56
H -0.64 -3.02 1.69
H -3.17 -1.97 1.01

Product (Å), at -34.7 kcal/mol:
C 1.17 2.00 -1.93
C 0.15 1.57 -0.91
O 0.80 0.66 -0.01
C 0.00 0.03 0.87
Br -0.84 1.29 2.17
C 0.65 -1.13 1.64
C -0.69 -1.90 1.53
C -1.13 -0.94 0.38
C -0.83 -1.48 -0.94
N -0.57 -1.91 -1.98
H 1.54 1.14 -2.49
H 2.02 2.49 -1.44
H 0.72 2.70 -2.63
H -0.23 2.41 -0.33
H -0.69 1.06 -1.39
H 1.04 -0.91 2.62
H 1.42 -1.57 1.00
H -1.32 -1.76 2.40
H -0.63 -2.95 1.27
H -2.15 -0.57 0.41

Bond lengths, start to saddle to product (Å; atoms in order): C4-N10 1.48, 2.57, 3.50; C4-C8 2.82, 2.97, 1.57